Calculated reactions, lowest barriers found (electronic energies, gas phase; relative to separate molecules; products apart, ions in contact)

C/N=C1\CCN1.NC(=S)C#CF

| product | barrier (kcal/mol) | reaction energy (kcal/mol) |
|---|---|---|
| C=NC1(/C(=C/F)C(N)=S)CCN1 | 21 ± 1 | -47 ± 1 |
| C=NC1=[NH+]CC1.NC([S-])=C=CF | 34 ± 2 | +32 ± 2 |
| C#CF.CNC1=NCC1.N=C=S | 46 ± 1 | +16 ± 1 |


CPC(C)=S.S=CCC1CO1

| product | barrier (kcal/mol) | reaction energy (kcal/mol) |
|---|---|---|
| C/P=C(\C)S[C@@H](S)C[C@H]1CO1 | 7 ± 1 | -19 ± 1 |
| C=C(PC)SSCCC1CO1 | 17 ± 1 | -24 ± 1 |
| C=C(PC)S[C@@H](S)C[C@H]1CO1 | 18 ± 1 | -16 ± 1 |
| CP[C@@](C)(S)S/C=C/[C@H]1CO1 | 19 ± 1 | -17 ± 1 |


C/C=C/C=C(/C)CNC

| product | barrier (kcal/mol) | reaction energy (kcal/mol) |
|---|---|---|
| CC/C=C\C(C)=C\NC | 37 ± 1 | -1 ± 1 |
| C=C(C)C/C=C/C.C=N | 61 ± 1 | +19 ± 1 |
| C/C=C/CC1(C)CN1C | 79 ± 1 | +13 ± 1 |